Computed reactions, easiest found (gas phase, no zero-point energy; products apart; ±2 kJ/mol)

reaction, barrier, reaction energy (kJ/mol)
C[C@H]1[C@H]2C[C@@H](F)[C@@H]12>>C=CC(C)/C=C/F,202,-30
C[C@H]1[C@H]2C[C@@H](F)[C@@H]12>>C[C@@H]1[C@H](F)[C@@H]2C[C@H]12,251,-5
C[C@H]1[C@H]2C[C@@H](F)[C@@H]12>>CC1C=CC=C1.F,273,-75